Computed barriers and reaction energies (electronic energies, gas phase; products apart; ±3 kJ/mol)

reactant: CC(C)C(/[C:2](O)=[N:1]/C)[OH:3]
product: CC(C)[C@@H]1[C@:2](O)([NH:1]C)[O:3]1
bonds: broken O3–H4; formed N1–H4, C2–O3
barrier: 169 kJ/mol
reaction energy: 77 kJ/mol

reactant: C/N=[C:1](\[OH:2])[CH:3](C(C)C)[OH:4]
product: CC(C)[CH:3]=[O:4].C[N+]#[C-:1].[OH2:2]
bonds: broken C1–O2, C1–C3, O4–H5; formed O2–H5
barrier: 230 kJ/mol
reaction energy: 154 kJ/mol

reactant: CC(C)[CH:2](O)/C(O)=[N:1]/C
product: CC(C)/[C:2](O)=C(/O)[NH:1]C
bonds: broken C2–H3; formed N1–H3
barrier: 300 kJ/mol
reaction energy: 43 kJ/mol

reactant: C/N=C(\O)[CH:1]([OH:2])[CH:3](C)C
product: C/N=C(\O)[CH:1]=[C:3](C)C.[OH2:2]
bonds: broken C1–O2, C3–H4; formed O2–H4
barrier: 314 kJ/mol
reaction energy: 48 kJ/mol

reactant: C/N=C(\O)[CH:1]([OH:2])[CH:3](C)C
product: C/N=C(\O)[CH:1]=[O:2].C[CH2:3]C
bonds: broken C1–C3, O2–H4; formed C3–H4
barrier: 397 kJ/mol
reaction energy: 56 kJ/mol